Computed reactant, transition state and product (electronic energies, gas phase; from a machine-learned potential, ±3 kJ/mol)

C=CC(C#N)OC(C)=O → CC(=O)OC/C=C/C#N ([3,3] sigmatropic shift)

Start (Å)
C 0.41 1.60 -1.95
C -0.58 0.88 -1.42
C -0.77 0.77 0.06
O -0.48 -0.57 0.51
C 0.82 -0.78 0.84
O 1.66 0.08 0.81
C 1.03 -2.20 1.27
C -2.16 1.03 0.45
N -3.26 1.27 0.73
H 1.10 2.13 -1.32
H 0.55 1.65 -3.02
H -1.27 0.32 -2.04
H -0.12 1.47 0.58
H 0.52 -2.37 2.21
H 0.59 -2.87 0.53
H 2.09 -2.39 1.38

Saddle point (Å), 183 kJ/mol above the start
C 0.78 1.31 -1.28
C -0.58 1.06 -1.18
C -1.06 1.23 0.11
O -0.22 -0.12 1.16
C 0.78 -0.68 0.58
O 1.59 -0.08 -0.18
C 0.95 -2.15 0.80
C -2.42 0.87 0.43
N -3.52 0.61 0.67
H 1.22 2.08 -0.67
H 1.33 1.04 -2.17
H -1.08 0.38 -1.86
H -0.64 2.01 0.73
H 0.53 -2.45 1.75
H 0.42 -2.68 0.00
H 2.01 -2.41 0.74

Product (Å), -24 kJ/mol from the start
C 0.63 0.88 -0.88
C -0.86 0.86 -0.99
C -1.65 1.48 -0.11
O 0.66 -0.11 1.56
C 1.08 -0.82 0.68
O 1.13 -0.44 -0.61
C 1.63 -2.20 0.85
C -3.08 1.47 -0.23
N -4.23 1.47 -0.31
H 0.95 1.56 -0.09
H 1.09 1.17 -1.82
H -1.29 0.32 -1.82
H -1.24 1.99 0.75
H 1.43 -2.54 1.86
H 1.18 -2.88 0.13
H 2.70 -2.18 0.67

Changing bonds at start, saddle and product (Å; atoms numbered as listed): C3–O4 1.44, 1.91, 3.26; C1–O6 3.38, 1.96, 1.44